Calculated barriers (electronic energies, gas phase; closed-shell steps only; from a machine-learned potential)

{
 "reactant": "C=C(C=N)C(=C)CCC",
 "reactions_kj_mol": [
  {
   "product": "C=C.C=C(C)C(=C)C=N",
   "barrier": 242,
   "error": 3,
   "type": "loss of ethylene"
  }
 ]
}


{
 "reactant": "C=COC(C)(Br)C=O",
 "reactions_kj_mol": [
  {
   "product": "Br.C=COC(=C)C=O",
   "barrier": 178,
   "error": 2,
   "type": "loss of hydrogen bromide"
  },
  {
   "product": "C/C(Br)=C/OCC=O",
   "barrier": 186,
   "error": 2,
   "type": "[3,3] sigmatropic shift"
  },
  {
   "product": "C=C(Br)C=O.CC=O",
   "barrier": 199,
   "error": 2,
   "type": "loss of acetaldehyde"
  },
  {
   "product": "C[C@]1(Br)OC=C[C@@H]1O",
   "barrier": 213,
   "error": 2
  },
  {
   "product": "CC1(Br)OCCC1=O",
   "barrier": 251,
   "error": 2
  },
  {
   "product": "CC(Br)=C=O.CC=O",
   "barrier": 275,
   "error": 9,
   "type": "loss of acetaldehyde"
  },
  {
   "product": "C=COC(C=O)CBr",
   "barrier": 307,
   "error": 2
  }
 ]
}


{
 "reactant": "C=C(C)/C([SiH3])=C(\\O)OC",
 "reactions_kj_mol": [
  {
   "product": "COC(=O)C([SiH3])=C(C)C",
   "barrier": 64,
   "error": 3,
   "type": "[1,5] hydrogen shift"
  }
 ]
}


{
 "reactant": "CC(C)(N)OC(N)Cl",
 "reactions_kj_mol": [
  {
   "product": "CC(C)(N)OC=N.Cl",
   "barrier": 56,
   "error": 2,
   "type": "loss of hydrogen chloride"
  },
  {
   "product": "CC(C)(N)O.N=CCl",
   "barrier": 248,
   "error": 2
  },
  {
   "product": "C=C(C)OC(N)Cl.N",
   "barrier": 346,
   "error": 2,
   "type": "loss of ammonia"
  }
 ]
}


{
 "reactant": "CC1=C(C2=CS2)N(P)CO1",
 "reactions_kj_mol": [
  {
   "product": "CC1=C(C=C=S)N(P)CO1",
   "barrier": 79,
   "error": 3
  },
  {
   "product": "C=C1OCN(P)/C1=C1/CS1",
   "barrier": 139,
   "error": 3,
   "type": "[1,5] hydrogen shift"
  },
  {
   "product": "C[C@]12OCN(P)[C@]13C(=S)[C@H]23",
   "barrier": 145,
   "error": 9
  },
  {
   "product": "CC1OCN(P)C1=C=C=S",
   "barrier": 202,
   "error": 3
  }
 ]
}


{
 "reactant": "CON(C)C1=C(C)CCCN1",
 "reactions_kj_mol": [
  {
   "product": "C/N=C1\\NCCCC1C.C=O",
   "barrier": 105,
   "error": 3,
   "type": "loss of formaldehyde"
  },
  {
   "product": "C/N=C1/NCCCC1C.C=O",
   "barrier": 149,
   "error": 3,
   "type": "loss of formaldehyde"
  },
  {
   "product": "C=C1CCCN/C1=N\\C.CO",
   "barrier": 241,
   "error": 9,
   "type": "loss of methanol"
  },
  {
   "product": "C=C.C=C(C)C(=N)N(C)OC",
   "barrier": 268,
   "error": 3,
   "type": "retro-[4+2] cycloaddition"
  },
  {
   "product": "CC/C=C(/C)C(=N)N(C)OC",
   "barrier": 376,
   "error": 9
  }
 ]
}